Computed activation energies (gas phase, electronic energies; relative to separate molecules; closed-shell steps only)

**CC(=O)N1C=N1.ClCC1=CNC1**

| product | barrier (kcal/mol) |
|---|---|
| CC(=O)N1N[C@@H]1[C@@H]1NC/C1=C\Cl | 20.7 ± 0.8 |
| CC(=O)N1CN1C1(CCl)C=NC1 | 30.0 ± 0.9 |
| C[C@@](O)([C@@H]1NC/C1=C\Cl)N1C=N1 | 38.1 ± 0.9 |
| C=C(OC1(CCl)CNC1)N1C=N1 | 42.7 ± 0.9 |

**FCC#CC(F)S**

| product | barrier (kcal/mol) |
|---|---|
| F.FCC#CC=S | 46.9 ± 0.5 |
| FC=C=C(S)CF | 56.4 ± 0.6 |
| FCC(F)=C=CS | 59.8 ± 0.5 |
| FC/C=C1/SC1F | 63.0 ± 0.5 |
| C=C=C(F)C(F)S | 66.7 ± 0.5 |
| FC=C=C=CF.S | 68.4 ± 0.5 |
| F.FC=C=C=CS | 68.7 ± 0.5 |

**CCC(O)[Si](C)(C)C**

| product | barrier (kcal/mol) |
|---|---|
| C/C=C/[Si](C)(C)C.O | 65.4 ± 0.6 |
| C.CCC1O[Si]1(C)C | 66.1 ± 0.6 |
| C/C=C\[Si](C)(C)C.O | 68.4 ± 0.6 |
| CCC(=O)[Si](C)(C)C.[H][H] | 87.7 ± 0.6 |
| CCC1C[Si]1(C)C.O | 89.5 ± 2.1 |
| CC.C[Si](C)(C)C=O | 90.4 ± 0.6 |
| C.C=[Si](C)C(O)CC | 93.5 ± 0.6 |

**N[C@@H]1N=CO[C@H]1F**

| product | barrier (kcal/mol) |
|---|---|
| N=COC(F)C=N | 65.0 ± 0.5 |
| N/C(CF)=N/C=O | 77.3 ± 0.6 |

**C=CCC1[BH2-][S+]1C**

| product | barrier (kcal/mol) |
|---|---|
| C=CCCBSC | 40.0 ± 0.5 |
| C=CC.C[S+]1[BH-]=C1 | 65.9 ± 0.5 |

**C=C(F)CC(=C=C=O)C=C=O**

| product | barrier (kcal/mol) |
|---|---|
| O=C=C=C1C[C@@]2(F)C[C@@H]1C2=O | 35.0 ± 2.1 |
| C=C(C)F.O=C=C=C=C=C=O | 53.3 ± 0.8 |
| O=C=C=C1C=C(F)CC(=O)C1 | 54.8 ± 0.8 |
| C=C(F)C=C(C=C=O)C=C=O | 61.6 ± 0.8 |
| O=C=CC1=CC(=O)C=C(F)C1 | 74.0 ± 0.8 |
| O=C=C[C@@]12C#COC[C@]1(F)C2 | 77.6 ± 0.8 |